Calculated barriers for different R in [R]C=CC(=O)OC with methanethiol (addition) (gas phase, no zero-point energy; relative to separate molecules; lowest routes found; machine-learned potential, ±0.8 kcal/mol)

R = methoxycarbonyl: COC(=O)/C=C/C(=O)OC.CS → COC(=O)/C=C/C(O)(OC)SC

| R | barrier (kcal/mol) | reaction energy (kcal/mol) |
|---|---|---|
| carboxymethyl | 40.1 | 5.9 |
| 4-chlorophenyl | 39.5 | 5.8 |
| H | 39.7 | 6.5 |
| formyl | 39.0 | 5.2 |
| dimethylphosphino | 38.9 | 4.4 |
| ethynyl | 39.5 | 7.0 |
| methoxycarbonyl | 37.8 | 3.7 |
| propynyl | 40.0 | 5.3 |
| propargyl | 40.4 | 7.1 |
| trimethylsilyl | 46.6 | 5.4 |